Computed reactions, easiest found (gas phase, electronic energies; reactants and products apart; closed-shell steps only)

reactant: C[SiH2]C(CN)CCN
product: C.NCC1CCN[SiH2]1
reaction energy: -0.31 ± 0.02 eV
barrier: 2.46 ± 0.02 eV

reactant: C[SiH2]C(CN)CCN
product: C[SiH2]NCCCCN
reaction energy: -0.63 ± 0.02 eV
barrier: 2.61 ± 0.02 eV

reactant: C[SiH2]C(CN)CCN
product: C=C(CCN)[SiH2]C.N
reaction energy: 0.49 ± 0.02 eV
barrier: 2.80 ± 0.03 eV

reactant: C[SiH2]C(CN)CCN
product: C=CC(CN)[SiH2]C.N
reaction energy: 0.55 ± 0.02 eV
barrier: 3.07 ± 0.03 eV

reactant: C[SiH2]C(CN)CCN
product: C=N.C[SiH2]CCCN
reaction energy: 0.88 ± 0.02 eV
barrier: 4.37 ± 0.03 eV

reactant: CC1=C[C]OC1CS
product: CC1=C[C@@H]2O[C@H]1CS2
reaction energy: -1.83 ± 0.02 eV
barrier: 0.66 ± 0.03 eV

reactant: NOC/C(N=O)=N/OCP
product: C=P.NOCC(N=O)N=O
reaction energy: 1.34 ± 0.09 eV
barrier: 2.20 ± 0.09 eV

reactant: NOC/C(N=O)=N/OCP
product: C=P.NOC/C(N=O)=N/O
reaction energy: 0.65 ± 0.09 eV
barrier: 2.44 ± 0.09 eV

reactant: CC(N)=C=O.N=CC=C=C=S
product: CC(=C=O)NC(=C=S)/C=C\N
reaction energy: -1.21 ± 0.03 eV
barrier: 0.60 ± 0.03 eV

reactant: CC(N)=C=O.N=CC=C=C=S
product: CC(=N)C(=O)C(N)C=C=C=S
reaction energy: -1.54 ± 0.03 eV
barrier: 0.78 ± 0.03 eV

reactant: CC(N)=C=O.N=CC=C=C=S
product: C/C(N)=C([O-])\C(C#[S+])=C/C=N
reaction energy: -0.91 ± 0.09 eV
barrier: 0.79 ± 0.09 eV

reactant: CSC1CC1=N.FC1C=C1S
product: CS[C@@H]1C[C@@]1(N)[C@H]1C(=S)[C@H]1F
reaction energy: -1.61 ± 0.03 eV
barrier: 0.45 ± 0.03 eV

reactant: CSC1CC1=N.FC1C=C1S
product: CSC(C)C#N.F.S=C1C=C1
reaction energy: -1.27 ± 0.03 eV
barrier: 1.56 ± 0.03 eV

reactant: O=C1[C@@H]2C(=S)C[C@H]12
product: O=C=C/C=C1\CS1
reaction energy: -0.53 ± 0.02 eV
barrier: 1.31 ± 0.02 eV

reactant: O=C1[C@@H]2C(=S)C[C@H]12
product: O=CC1=CC(=S)C1
reaction energy: -0.69 ± 0.02 eV
barrier: 2.00 ± 0.02 eV

reactant: O=C(F)C#CN1CC1
product: FC1=C=C=NCCO1
reaction energy: 0.66 ± 0.02 eV
barrier: 2.58 ± 0.09 eV

reactant: O=C(F)C#CN1CC1
product: OC(F)=C=C1C2CN12
reaction energy: 1.67 ± 0.02 eV
barrier: 2.95 ± 0.02 eV

reactant: O=C(F)C#CN1CC1
product: O=C=C=C=NCCF
reaction energy: -0.82 ± 0.02 eV
barrier: 3.13 ± 0.09 eV

reactant: O=C(F)C#CN1CC1
product: O=C(F)/C=[C-]/[N+]1=CC1
reaction energy: 1.59 ± 0.03 eV
barrier: 3.38 ± 0.02 eV

reactant: COC[C@@H](CN)[C@H](N)Cl
product: COCC(C=N)CN.Cl
reaction energy: 0.81 ± 0.03 eV
barrier: 1.22 ± 0.03 eV

reactant: COC[C@@H](CN)[C@H](N)Cl
product: C=C(COC)C(N)Cl.N
reaction energy: 0.70 ± 0.03 eV
barrier: 2.77 ± 0.03 eV

reactant: COC[C@@H](CN)[C@H](N)Cl
product: C=C(CN)C(N)Cl.CO
reaction energy: 0.67 ± 0.03 eV
barrier: 3.34 ± 0.03 eV

reactant: COC[C@@H](CN)[C@H](N)Cl
product: COC/C(=C\Cl)CN.N
reaction energy: 0.89 ± 0.03 eV
barrier: 3.40 ± 0.03 eV

reactant: COC[C@@H](CN)[C@H](N)Cl
product: C=N.COCCC(N)Cl
reaction energy: 0.95 ± 0.03 eV
barrier: 4.81 ± 0.03 eV

reactant: O=CCC(=O)C1=NOCC1
product: O=C1C=COC12CCON2
reaction energy: 0.30 ± 0.03 eV
barrier: 1.99 ± 0.03 eV

reactant: O=CCC(=O)C1=NOCC1
product: O=C/C=C(\O)C1=NOCC1
reaction energy: -0.13 ± 0.03 eV
barrier: 2.65 ± 0.03 eV

reactant: O=CCC(=O)C1=NOCC1
product: O=C(/C=C/O)C1=NOCC1
reaction energy: 0.10 ± 0.03 eV
barrier: 2.65 ± 0.03 eV

reactant: O=CCC(=O)C1=NOCC1
product: C/C=C(\N=O)C(=O)CC=O
reaction energy: 1.16 ± 0.03 eV
barrier: 3.24 ± 0.03 eV

reactant: O=CCC(=O)C1=NOCC1
product: O=C1CC(=O)N2OCCC12
reaction energy: -0.49 ± 0.03 eV
barrier: 3.35 ± 0.03 eV

reactant: O=CCC(=O)C1=NOCC1
product: O=C1CCON2OCC=C12
reaction energy: 1.95 ± 0.03 eV
barrier: 3.40 ± 0.03 eV

reactant: O=CCC(=O)C1=NOCC1
product: C=CC(N=O)C(=O)CC=O
reaction energy: 1.51 ± 0.03 eV
barrier: 3.45 ± 0.03 eV

reactant: COC1(N)C=C(C)C1
product: C=C(C)/C=C(/N)OC
reaction energy: -0.41 ± 0.02 eV
barrier: 1.36 ± 0.02 eV

reactant: COC1(N)C=C(C)C1
product: C=C(C)/C=C(\N)OC
reaction energy: -0.43 ± 0.02 eV
barrier: 1.48 ± 0.02 eV

reactant: COC1(N)C=C(C)C1
product: C=O.CC1C=C(N)C1
reaction energy: 0.53 ± 0.02 eV
barrier: 1.96 ± 0.02 eV

reactant: COC1(N)C=C(C)C1
product: CC1=CC(=N)C1.CO
reaction energy: 0.56 ± 0.02 eV
barrier: 2.25 ± 0.02 eV

reactant: COC1(N)C=C(C)C1
product: C=C(C)CC(=N)OC
reaction energy: -0.96 ± 0.02 eV
barrier: 2.51 ± 0.03 eV

reactant: COC1(N)C=C(C)C1
product: CC1=CC(N)=C1.CO
reaction energy: 2.16 ± 0.02 eV
barrier: 2.72 ± 0.02 eV

reactant: COC1(N)C=C(C)C1
product: C=C1C=C(OC)C1.N
reaction energy: 0.67 ± 0.02 eV
barrier: 3.67 ± 0.03 eV

reactant: CC(F)n1ccoc1=O
product: C=Cn1ccoc1=O.F
reaction energy: 0.70 ± 0.03 eV
barrier: 2.49 ± 0.03 eV

reactant: CC(F)n1ccoc1=O
product: C=CF.Oc1ncco1
reaction energy: 1.62 ± 0.03 eV
barrier: 2.67 ± 0.03 eV

reactant: CC(F)n1ccoc1=O
product: C=CF.O=C1N=CCO1
reaction energy: 1.48 ± 0.03 eV
barrier: 3.01 ± 0.03 eV

reactant: CC(F)n1ccoc1=O
product: C/C(F)=N/C=C\OC=O
reaction energy: 0.90 ± 0.03 eV
barrier: 4.34 ± 0.03 eV

reactant: CC1=CON1.N=N/C=N/O
product: CC1=NOC1N(N)/C=N/O
reaction energy: -1.72 ± 0.03 eV
barrier: 0.72 ± 0.03 eV

reactant: CC1=CON1.N=N/C=N/O
product: CC1=NO[C@@H]1[C@@H](N=N)NO
reaction energy: -1.19 ± 0.03 eV
barrier: 1.08 ± 0.03 eV

reactant: CC1=CON1.N=N/C=N/O
product: C=C1NOC1N(N)/C=N/O
reaction energy: -1.08 ± 0.03 eV
barrier: 1.33 ± 0.03 eV